Lowest calculated barriers found (gas phase, electronic energies; relative to the pair in contact; products in contact; closed-shell steps only)

reaction, barrier, reaction energy (kcal/mol)
CC#C/C=C/C(C)=O.[OH-] -> C[C-]=C=C=CC(C)=O.O | 1.3 ± 0.4 | -4.4 ± 0.4
CC#C/C=C/C(C)=O.[OH-] -> C/[C-]=C(O)/C=C/C(C)=O | 16.2 ± 0.4 | -9.3 ± 0.4
CC#C/C=C/C(C)=O.[OH-] -> CC(O)=C=C/C=C(/C)[O-] | 17.3 ± 0.4 | -23.7 ± 0.4
CC(=O)/C=C/CC(C)=O.[Br-] -> C=C/C=C(/C)[O-].CC(=O)Br | 43.1 ± 0.7 | 36.6 ± 0.8
CC(=O)/C=C\Cl.[C-]#N -> CC([O-])(C#N)/C=C\Cl | 11.7 ± 0.6 | 6.1 ± 0.6
CC(=O)/C=C\Cl.[C-]#N -> C#N.CC([O-])=C=CCl | 14.1 ± 0.6 | 10.8 ± 0.6
CC(=O)/C=C\Cl.[C-]#N -> CC(=O)/C=C\C#N.[Cl-] | 15.6 ± 0.6 | -37.3 ± 0.6
CC(=O)/C=C\Cl.[C-]#N -> C#N.C=C([O-])/C=C\Cl | 17.8 ± 0.6 | 3.1 ± 0.6
CC(=O)/C=C\Cl.[C-]#N -> CC(=O)C(C#N)[CH-]Cl | 25.6 ± 0.6 | 9.9 ± 0.6
C=CC(=O)CC1CO1.[OH-] -> C=CC(=O)C[C-]1CO1.O | 4.5 ± 0.4 | 1.8 ± 0.4
C=CC(=O)CC1CO1.[OH-] -> C=CC(=O)CC1[CH-]O1.O | 4.6 ± 0.4 | 3.2 ± 0.4
CS/C=C/C(C)=O.[NH4+] -> C/[S+]=C/C=C(\C)O.N | 1.5 ± 0.6 | 1.1 ± 0.6
CS/C=C/C(C)=O.[NH4+] -> C/[S+]=C/CC(C)=O.N | 33.7 ± 0.6 | 31.0 ± 0.6
C=CC(=O)COC(C)=O.[Cl-] -> C=CC(=O)CCl.CC(=O)[O-] | 64.6 ± 0.7 | 13.3 ± 0.7
C=CC(=O)COC(C)=O.[Cl-] -> C=CCl.CC(=O)OC[C-]=O | 85.9 ± 0.7 | 72.3 ± 0.7
CC(=O)/C=C\CCO.C[S-] -> C/C([O-])=C/C=C\CO.CS | 13.3 ± 0.7 | -1.9 ± 0.7
CC(=O)/C=C\N.C[S-] -> C/C([O-])=C\C=N.CS | 8.6 ± 0.6 | 7.5 ± 0.6
CC(=O)/C=C\N.C[S-] -> CSC(N)/C=C(\C)[O-] | 19.5 ± 0.6 | 10.7 ± 0.6
CC(=O)/C=C\N.C[S-] -> C.CS/C([O-])=C\C=N | 55.4 ± 0.6 | 5.4 ± 0.6
C=CC(=O)CCN.C[O-] -> C=C=C([O-])CCN.CO | 5.1 ± 0.6 | 0.3 ± 0.6
C=CC(=O)CCN.C[O-] -> CO.[CH-]=CC(=O)CCN | 12.3 ± 0.7 | 11.8 ± 0.7
C=CC(=O)CCN.C[O-] -> C=CC([O-])(CO)CCN | 59.2 ± 0.6 | -17.0 ± 0.7
CC(=O)/C=C\S(C)=O.[NH4+] -> CC(=O)/C=C\[S+](C)O.N | 0.6 ± 0.6 | 0.3 ± 0.6
CC(=O)/C=C\S(C)=O.[NH4+] -> C=[S+]/C=C\C(C)=O.N.O | 59.4 ± 0.6 | 21.3 ± 0.7
CC(=O)/C=C\S(C)=O.[NH4+] -> C/[S+]=C/C(O)C(C)=O.N | 70.2 ± 0.6 | 11.1 ± 0.6
CC(=O)/C=C\F.O=[N+]=O -> CC1=CC(F)O[N+](=O)O1 | 28.0 ± 0.7 | 15.6 ± 0.7
C=C/C=C\C(C)=O.C=C[O-] -> C=C/C=C\C(=C)[O-].C=CO | 8.8 ± 0.4 | 0.1 ± 0.4
C=C/C=C\C(C)=O.C=C[O-] -> C=C/[C-]=C\C(C)=O.CC=O | 22.4 ± 0.4 | 17.0 ± 0.4